Calculated reaction energies (gas phase, electronic energies; reactants and products apart; machine-learned potential, ±0.7 kcal/mol)

{"reactant": "CS/C=N\\Br.OC(P)CF", "reactions_kcal_mol": [{"product": "CS[C@H](NBr)O[C@H](P)CF", "reaction_energy": -5, "type": "addition"}, {"product": "CS.FCC(P)O/C=N\\Br", "reaction_energy": 6}]}